Calculated start, saddle point and product (gas phase, electronic energies; ±0.6 kcal/mol)

CBCCNC → C/[BH-]=C/C[NH2+]C ([1,3] hydrogen shift)

Reactant (Å):
C 1.8 1.5 1.9
B 1.1 0.9 0.7
C 0.8 -0.6 0.5
C -0.1 -1.0 -0.6
N -1.4 -0.3 -0.6
C -2.3 -0.7 -1.7
H 2.2 0.7 2.7
H 1.1 2.1 2.5
H 2.7 2.1 1.7
H 0.9 1.7 -0.2
H 0.3 -1.0 1.5
H 1.7 -1.1 0.5
H -0.3 -2.1 -0.6
H 0.4 -0.8 -1.6
H -1.2 0.7 -0.6
H -2.5 -1.7 -1.6
H -3.2 -0.1 -1.6
H -1.8 -0.5 -2.7

Transition state (Å), 44 kcal/mol above it:
C 1.8 1.3 2.1
B 1.2 0.9 0.7
C 0.9 -0.5 0.3
C 0.3 -0.7 -1.1
N -1.1 -0.2 -0.8
C -2.3 -0.9 -1.3
H 2.0 0.4 2.8
H 1.1 1.9 2.7
H 2.7 1.8 2.0
H 0.8 1.8 0.0
H -0.6 -0.2 0.4
H 1.3 -1.4 0.8
H 0.1 -1.8 -1.3
H 0.7 -0.2 -1.9
H -1.1 0.8 -1.0
H -2.3 -1.9 -0.9
H -3.2 -0.4 -1.0
H -2.3 -0.9 -2.4

Product (Å), at 31 kcal/mol:
C 2.2 1.5 1.7
B 1.4 0.9 0.5
C 1.0 -0.5 0.4
C 0.1 -1.0 -0.7
N -1.3 -0.5 -0.4
C -2.4 -0.7 -1.4
H 2.5 0.8 2.5
H 1.7 2.3 2.2
H 3.1 2.0 1.3
H 1.0 1.6 -0.4
H -1.6 -0.9 0.5
H 1.2 -1.3 1.2
H 0.0 -2.0 -0.8
H 0.3 -0.5 -1.6
H -1.2 0.5 -0.2
H -2.5 -1.8 -1.6
H -3.3 -0.3 -1.1
H -2.0 -0.2 -2.3

Changing bonds at start, saddle and product (Å; atoms numbered as listed): C3-H11 1.09, 1.55, 2.59; N5-H11 2.74, 1.28, 1.02


C/C(NC=S)=C(/N)Br → Br.CC(=C=N)NC=S (loss of hydrogen bromide)

Reactant (Å):
C 1.9 0.1 -0.3
C 0.5 -0.1 -0.2
N 0.0 -0.5 1.1
C -0.8 0.1 1.9
S -1.7 1.5 1.5
C -0.4 -0.1 -1.2
N -1.8 -0.4 -1.1
Br 0.1 0.2 -3.0
H 2.2 1.0 0.3
H 2.5 -0.8 0.1
H 2.3 0.2 -1.3
H 0.5 -1.2 1.6
H -0.9 -0.3 2.9
H -2.2 0.2 -0.3
H -2.3 -0.3 -1.9

Transition state (Å), 40 kcal/mol above it:
C 1.8 0.2 -0.2
C 0.4 -0.0 0.1
N 0.1 -0.7 1.3
C -0.9 -0.4 2.1
S -2.1 0.7 1.9
C -0.5 0.2 -0.8
N -1.6 0.6 -1.4
Br 0.1 -0.9 -3.3
H 2.2 1.0 0.4
H 2.4 -0.7 -0.1
H 1.9 0.5 -1.3
H 0.8 -1.3 1.6
H -0.9 -1.0 3.0
H -2.1 1.4 -1.1
H -1.7 0.1 -2.3

Product (Å), at 23 kcal/mol:
C 1.7 0.1 -0.2
C 0.3 0.1 0.3
N 0.1 -0.6 1.5
C -1.0 -0.6 2.2
S -2.4 0.1 1.8
C -0.7 0.6 -0.4
N -1.3 1.0 -1.4
Br -0.5 -1.2 -3.6
H 2.4 0.6 0.4
H 2.1 -0.9 -0.4
H 1.7 0.6 -1.2
H 1.0 -1.0 1.9
H -0.9 -1.1 3.2
H -1.6 2.0 -1.4
H -1.1 -0.2 -2.7

Changing bonds at start, saddle and product (Å; atoms numbered as listed): C6-Br8 1.90, 2.80, 3.71; N7-H15 1.01, 1.03, 1.88; Br8-H15 2.69, 2.33, 1.44


CNSC(=O)/C(C)=N\O → C/C(=N/O)C(O)=S.C=N

Reactant (Å):
C 1.6 2.5 0.4
N 0.3 2.3 1.1
S -0.8 1.4 0.2
C -0.1 -0.3 0.4
O 0.9 -0.5 1.1
C -0.7 -1.4 -0.4
C -0.0 -2.7 -0.2
N -1.8 -1.4 -1.1
O -2.4 -0.2 -1.2
H 1.5 3.0 -0.5
H 2.2 1.5 0.2
H 2.2 3.1 1.0
H 0.5 1.8 2.0
H 0.0 -3.0 0.8
H 1.0 -2.7 -0.5
H -0.5 -3.5 -0.8
H -3.1 -0.4 -1.8

Transition state (Å), 58 kcal/mol above it:
C 1.8 1.8 0.6
N 0.6 2.5 0.5
S -1.1 1.4 0.5
C -0.5 -0.1 0.6
O 0.5 -0.3 1.4
C -0.8 -1.1 -0.4
C 0.4 -2.0 -0.9
N -1.9 -1.5 -0.9
O -2.9 -0.7 -0.3
H 2.1 1.4 -0.3
H 1.3 0.5 1.2
H 2.5 2.1 1.4
H 0.4 3.0 1.4
H 0.9 -2.4 -0.1
H 1.1 -1.3 -1.4
H 0.0 -2.7 -1.6
H -3.7 -1.1 -0.7

Product (Å), at 15 kcal/mol:
C 3.1 1.4 0.8
N 2.3 1.1 -0.1
S -1.2 1.6 0.7
C -0.9 0.1 0.7
O -0.3 -0.6 1.7
C -1.2 -0.8 -0.5
C -0.4 -0.6 -1.8
N -2.1 -1.7 -0.5
O -2.7 -1.7 0.7
H 3.9 0.7 1.0
H -0.1 0.0 2.4
H 3.0 2.3 1.4
H 1.5 1.8 -0.2
H 0.7 -0.6 -1.6
H -0.6 0.4 -2.1
H -0.7 -1.3 -2.5
H -3.4 -2.4 0.6

Bond lengths, start to saddle to product (Å; atoms in order): C1-H11 1.09, 1.48, 3.81; N2-S3 1.68, 2.01, 3.63; O5-H11 2.55, 1.11, 0.97